Loss of formaldehyde, calculated (gas phase, no zero-point energy; closed-shell steps only; ±0.6 kcal/mol)

barrier in kcal/mol
- N#CC#CN(P)CO → C=O.N#CC#CNP: 56.8
- C=C(CC)OCF → C=C(F)CC.C=O: 76.0
- CC/C(C)=N\OCO → C=O.CC/C(C)=N\O: 52.9
- C=C(CN)N(CO)CON → C=C(CN)NCON.C=O: 50.3
- OC[N+]#Cc1ccc(C(F)(F)F)cc1 → C=O.[NH+]#Cc1ccc(C(F)(F)F)cc1: 20.0